Easiest reactions found, calculated (gas phase, electronic energies; reactants and products apart; closed-shell steps only; from a machine-learned potential)

Reactant: CC(=O)CC1C[OH+]1
Product: CC1=[O+]CC(O)C1
Barrier: 4.1 ± 0.3 kcal/mol
Reaction energy: -36.9 ± 0.3 kcal/mol

Reactant: CC(=O)CC1C[OH+]1
Product: CC1=[O+]C(CO)C1
Barrier: 5.0 ± 0.3 kcal/mol
Reaction energy: -17.9 ± 0.3 kcal/mol

Reactant: CC(=O)CC1C[OH+]1
Product: CC(=[OH+])CC1CO1
Barrier: 9.9 ± 0.3 kcal/mol
Reaction energy: -15.0 ± 0.3 kcal/mol

---

Reactant: OC1C[SiH2]C(CF)=N1
Product: C=C=NC(O)C[SiH2]F
Barrier: 44.1 ± 0.6 kcal/mol
Reaction energy: -23.9 ± 0.6 kcal/mol

Reactant: OC1C[SiH2]C(CF)=N1
Product: N=C(CF)[SiH2]CC=O
Barrier: 47.2 ± 0.6 kcal/mol
Reaction energy: +5.8 ± 0.6 kcal/mol

Reactant: OC1C[SiH2]C(CF)=N1
Product: FCC1=[SiH]CC=N1.O
Barrier: 64.9 ± 0.6 kcal/mol
Reaction energy: +34.9 ± 0.6 kcal/mol

Reactant: OC1C[SiH2]C(CF)=N1
Product: OC1C[SiH2]/C(=C\F)N1
Barrier: 69.5 ± 0.6 kcal/mol
Reaction energy: +3.8 ± 0.6 kcal/mol

Reactant: OC1C[SiH2]C(CF)=N1
Product: F/C=C1/N=CC[SiH2]1.O
Barrier: 77.4 ± 0.6 kcal/mol
Reaction energy: +11.5 ± 0.6 kcal/mol

Reactant: OC1C[SiH2]C(CF)=N1
Product: C[SiH2]/C(CF)=N\C=O
Barrier: 78.4 ± 0.6 kcal/mol
Reaction energy: +2.7 ± 0.6 kcal/mol

---

Reactant: CS(=O)(=O)CO.NO
Product: CS(=O)(O)(CO)ON
Barrier: 41.9 ± 0.6 kcal/mol
Reaction energy: +35.8 ± 0.6 kcal/mol

Reactant: CS(=O)(=O)CO.NO
Product: CS(=O)(=O)CO.[NH3+][O-]
Barrier: 46.0 ± 0.6 kcal/mol
Reaction energy: +24.5 ± 0.6 kcal/mol

---

Reactant: [SiH3]/C(N=S)=C1/CNC=N1
Product: [SiH3]/C(=N/S)c1c[nH]cn1
Barrier: 4.4 ± 2.1 kcal/mol
Reaction energy: -29.6 ± 2.1 kcal/mol